Addition: 10 computed examples (electronic energies, gas phase; relative to separate molecules; closed-shell steps only; from a machine-learned potential)

(reaction energy, barrier; kcal/mol)
ClC1=CCSS1.OC1OCCO1>>Cl[C@H]1SSC[C@@H]1OC1OCCO1  -17.1 ± 0.8  54.6 ± 0.8
OCOCC=S.SC1=CC1>>OCO/C=C/SC1(S)CC1  -50.2 ± 0.7  14.0 ± 0.7
CCCCSN.O=C=C1COO1>>NSCCCCC1(C=O)COO1  -42.6 ± 0.9  43.5 ± 0.9
C#CC(C)(F)Br.C[C@H](Br)[C@H](O)S>>C=C(S[C@@H](O)[C@H](C)Br)[C@](C)(F)Br  -38.4 ± 0.8  53.4 ± 0.8
ClC1=CCSS1.OC1OCCO1>>ClC1(OC2OCCO2)CCSS1  -18.4 ± 0.8  51.8 ± 0.8
N=C/C=C/CN.NSC1=NCC1>>N=C[C@H](CCN)[C@@]1(SN)CC=N1  -17.3 ± 0.8  39.2 ± 0.8
C=C(O)COC.CN(C)CC=S>>COCC(C)(O)S/C=C/N(C)C  -28.2 ± 0.8  29.5 ± 0.8
C=NC(=O)Cl.CC(O)C(Cl)Cl>>CC(O)(C/N=C(\O)Cl)C(Cl)Cl  -17.6 ± 0.8  50.8 ± 0.8
O=NC1=C(O)C1.OC1C=CCC1>>O=NC1=C(O[C@H]2CC[C@H](O)C2)C1  -19.4 ± 0.8  34.1 ± 0.8
CN1[C]C=CC1.S=C=C1CS1>>C[N+]1=C=CC(/C([S-])=C2/CS2)C1  3.8 ± 2.1  16.4 ± 0.8